Calculated reaction path (gas phase, no zero-point energy; machine-learned potential, ±0.5 kcal/mol)

CO[C@H]1C[C@H]1O[C@@H](C)O → CC=O.CO[C@H]1C[C@H]1O (loss of acetaldehyde)

Start (Å)
C 1.770 -1.772 -1.590
O 1.074 -0.695 -0.989
C -0.286 -0.724 -1.280
C -1.178 -1.664 -0.512
C -1.238 -0.189 -0.248
O -0.782 0.219 0.997
C -0.094 1.466 0.997
C -0.448 2.193 2.265
O 1.287 1.275 0.980
H 1.386 -2.727 -1.231
H 2.816 -1.669 -1.313
H 1.677 -1.732 -2.678
H -0.521 -0.532 -2.322
H -1.995 -2.158 -1.013
H -0.686 -2.221 0.273
H -2.090 0.365 -0.624
H -0.416 2.024 0.109
H 0.132 3.110 2.339
H -0.211 1.555 3.113
H -1.509 2.432 2.282
H 1.477 0.651 0.267

Saddle point (Å), 49 kcal/mol above the start
C 1.791 -1.854 -1.800
O 1.150 -0.777 -1.142
C -0.218 -0.778 -1.351
C -1.055 -1.728 -0.523
C -1.037 -0.261 -0.214
O -0.392 0.150 0.960
C 0.083 1.796 1.092
C -0.629 2.345 2.288
O 1.339 1.469 1.183
H 1.410 -2.812 -1.440
H 2.850 -1.773 -1.577
H 1.640 -1.795 -2.880
H -0.533 -0.553 -2.364
H -1.948 -2.165 -0.944
H -0.499 -2.347 0.166
H -1.919 0.324 -0.431
H -0.285 2.172 0.126
H -0.290 3.372 2.431
H -0.364 1.763 3.166
H -1.708 2.348 2.146
H 0.779 0.306 0.932

Product (Å), 10 kcal/mol from the start
C 1.561 -1.943 -1.931
O 0.809 -0.875 -1.387
C -0.558 -1.024 -1.587
C -1.305 -1.958 -0.661
C -1.372 -0.465 -0.472
O -0.698 0.130 0.592
C 0.803 2.397 1.516
C -0.037 2.658 2.725
O 1.804 1.720 1.516
H 1.261 -2.895 -1.491
H 2.603 -1.744 -1.700
H 1.434 -1.994 -3.015
H -0.886 -0.915 -2.615
H -2.172 -2.479 -1.039
H -0.702 -2.493 0.057
H -2.296 0.043 -0.701
H 0.446 2.853 0.577
H -0.240 3.725 2.817
H 0.454 2.281 3.618
H -0.992 2.150 2.586
H 0.247 0.026 0.419

Changing bonds at start, saddle and product (Å; atoms numbered as listed): O6-C7 1.42, 1.72, 2.87; O9-H21 0.97, 1.31, 2.55; O6-H21 2.41, 1.18, 0.97